[R]CS(=O)(=O)Cl with acetaldehyde enolate (hydrogen transfer between molecules): calculated barriers for 16 substituents R (gas phase, no zero-point energy; relative to the pair in contact; lowest routes found; machine-learned potential)

R = fluoro: C=C[O-].O=S(=O)(Cl)CF → C=CO.O=S([O-])(Cl)=CF

barrier, kcal/mol
C=C[O-].O=S(=O)(Cl)COC(F)(F)F → C=CO.O=S([O-])(Cl)=COC(F)(F)F: 0.4 ± 0.9
C=C[O-].O=S(=O)(Cl)CC1CCC1 → C=CO.O=S([O-])(Cl)=CC1CCC1: 1.0 ± 0.8
C=C[O-].O=S(=O)(Cl)CCl → C=CO.O=S([O-])(Cl)=CCl: 1.1 ± 0.6
C=C[O-].O=S(=O)(Cl)Cc1ccc(F)cc1 → C=CO.O=S([O-])(Cl)=Cc1ccc(F)cc1: 1.2 ± 1.1
C=C[O-].CCCS(=O)(=O)Cl → C=CO.CCC=S(=O)([O-])Cl: 1.7 ± 0.7
C=C[O-].CS(=O)(=O)Cl → C=CO.C=S(=O)([O-])Cl: 1.9 ± 0.6
C=C[O-].O=S(=O)(Cl)CC1CC1 → C=CO.O=S([O-])(Cl)=CC1CC1: 2.5 ± 0.8
C=C[O-].O=S(=O)(Cl)CC1CO1 → C=CO.O=S([O-])(Cl)=CC1CO1: 2.8 ± 0.8
C=C[O-].CCS(=O)(=O)Cl → C=CO.CC=S(=O)([O-])Cl: 3.2 ± 0.6
C=C[O-].O=S(=O)(Cl)COc1ccccc1 → C=CO.O=S([O-])(Cl)=COc1ccccc1: 4.3 ± 1.1
C=C[O-].NCCS(=O)(=O)Cl → C=CO.NCC=S(=O)([O-])Cl: 4.5 ± 0.7
C=C[O-].O=S(=O)(Cl)CF → C=CO.O=S([O-])(Cl)=CF: 4.7 ± 0.6
C=C[O-].O=S(=O)(Cl)CC(F)F → C=CO.O=S([O-])(Cl)=CC(F)F: 5.0 ± 0.8
C=C[O-].N#Cc1ccc(CS(=O)(=O)Cl)cc1 → C=CO.N#Cc1ccc([CH-]S(=O)(=O)Cl)cc1: 5.7 ± 1.1
C=C[O-].NCS(=O)(=O)Cl → C=CO.NC=S(=O)([O-])Cl: 6.0 ± 0.6
C=C[O-].CC(=O)CCS(=O)(=O)Cl → C=CO.CC(=O)CC=S(=O)([O-])Cl: 7.3 ± 0.8